Calculated reactions, lowest barriers found (gas phase, no zero-point energy; relative to separate molecules; ±0.8 kcal/mol)

reactant: CP(C)/C=C/C#N.c1ccoc1
product: CP(C)/C=C/C1=N[C@@H]2C=C[C@H]1O2
barrier: 35.4 kcal/mol
reaction energy: +13.9 kcal/mol

reactant: CP(C)/C=C/C#N.c1ccoc1
product: CP(C)[C@@H]1C=C=N[C@H]2C=CO[C@H]21
barrier: 45.5 kcal/mol
reaction energy: +30.0 kcal/mol

reactant: CP(C)/C=C/C#N.c1ccoc1
product: CP(C)/C(=C/C#N)C1C=CCO1
barrier: 53.1 kcal/mol
reaction energy: -6.6 kcal/mol

reactant: CP(C)/C=C/C#N.c1ccoc1
product: CP(C)/C=C(/C#N)C1C=CCO1
barrier: 53.5 kcal/mol
reaction energy: -4.3 kcal/mol

reactant: CP(C)/C=C/C#N.c1ccoc1
product: CP(C)CC=C=Nc1ccco1
barrier: 83.4 kcal/mol
reaction energy: +4.2 kcal/mol